Isomers, calculated energies in kcal/mol (electronic energies, gas phase; best shapes found; machine-learned potential, ±0.6 kcal/mol)

| isomer | energy |
|---|---|
| CNC(C(=O)F)C1=CC1 | 0.0 |
| CN/C(C1=CC1)=C(/O)F | 16.0 |
| CN[C@@H]1C2=C[C@@H]2O[C@H]1F | 23.9 |

---

| isomer | energy |
|---|---|
| CC1(O)C(O)=CCC=C1S | 0.0 |
| CC(=O)/C(O)=C\C/C=C/S | 10.7 |
| C[C@@]1(O)[C@@]2(O)C=CC[C@@]12S | 15.4 |

---

| isomer | energy |
|---|---|
| N=c1[nH]c(Br)c(CN)o1 | 0.0 |
| N=C=N/C(Br)=C(\O)CN | 12.0 |
| N=C1NC1(Br)C(=O)CN | 31.0 |

---

| isomer | energy |
|---|---|
| C[SiH2]C(=O)/C=C\N | 0.0 |
| C[SiH2]C(=O)/C=C/N | 4.7 |
| C[SiH2]/C(O)=C\C=N | 10.9 |
| C[SiH2]C(O)=C=CN | 29.7 |
| C[SiH2]C([O-])=C=C[NH3+] | 67.5 |